[4+2] cycloaddition: 6 computed examples (electronic energies, gas phase; relative to separate molecules)

(barrier, reaction energy; kcal/mol)
C#C/N=C1\CO1.C[C@H]1C[C@H]1N=S → C[C@H]1C[C@H]1N1C=C=N[C@@]2(CO2)S1: 13 ± 2, -32 ± 2
CNC(=O)CF.O=NC=C=CF → CNC1(CF)ON=C/C(=C/F)O1: 11 ± 1, -39 ± 1
S=CC1=CC1.[SiH3]/C=C1/CN1 → [SiH3][C@H]1[C@H]2CC2=CS[C@]12CN2: 18 ± 1, -55 ± 1
CC(=S)/N=C/S.NC(N)=CCF → CC1=N[C@H](S)C(N)(N)[C@@H](CF)S1: 17 ± 1, -30 ± 1
C#CC#C.CPCOC=S → CPCOC1C=C=C=CS1: 32 ± 1, 0 ± 1
C#C/N=C1\CO1.C[C@H]1C[C@H]1N=S → C[C@H]1C[C@H]1N1SC=C=N[C@]12CO2: 1 ± 2, -38 ± 2